Computed activation energies (electronic energies, gas phase; relative to separate molecules; closed-shell steps only; from a machine-learned potential, ±2 kJ/mol)

C[C:3](C)([NH:2]C=[CH2:1])[CH3:4] → C([CH3:1])=[NH:2].C[C:3](C)=[CH2:4] (fragmentation): broken N2–C3, C4–H5; formed C1–H5; Ea = 234 kJ/mol

CC(C)(C)[NH:2]C=[CH2:1] → CC(C)(C)/[N:2]=C/[CH3:1] ([1,3] hydrogen shift): broken N2–H3; formed C1–H3; Ea = 259 kJ/mol

C=C[NH:1][C:2](C)(C)[CH3:3] → C=C[NH2:1].C[C:2](C)=[CH2:3] (fragmentation): broken N1–C2, C3–H4; formed N1–H4; Ea = 321 kJ/mol

C=C[NH:1][C:2](C)(C)[CH3:3] → C=C[N:1]=[C:2](C)C.[CH4:3] (loss of methane): broken N1–H4, C2–C3; formed C3–H4; Ea = 415 kJ/mol

N[C@H]1C(=O)[Si@@]1(Cl)[C@@H:1]([SiH3:2])[SH:3] → N[C@H]1C(=O)[Si@@]1(Cl)[CH:1]=[S:3].[SiH4:2] (fragmentation): broken C1–Si2, S3–H4; formed Si2–H4; Ea = 315 kJ/mol

COC(=O)CC(=[O:1])[O:2][OH:3].C[NH2:4] → COC(=O)CC([OH:1])=[O:2].C[NH2+:4][O-:3] (exchange): broken O2–O3, O3–H5; formed O1–H5, O3–N4; Ea = 54 kJ/mol

COC(=O)C[C:1](=O)[O:2]O.C[NH2:3] → COC(=O)C[C:1](=O)[NH:3]C.O[OH:2] (exchange): broken C1–O2, N3–H4; formed C1–N3, O2–H4; Ea = 136 kJ/mol